Calculated reaction path (gas phase, no zero-point energy; ±0.5 kcal/mol)

C/C=C1/OCCP1 → CC=C=PCCO

Reactant (Å):
C 0.39 -2.65 -0.49
C -0.42 -1.65 0.27
C -0.24 -0.33 0.20
O -1.01 0.51 0.98
C -0.82 1.88 0.63
C 0.63 2.08 0.21
P 1.02 0.57 -0.79
H 0.82 -3.39 0.18
H -0.24 -3.20 -1.20
H 1.19 -2.18 -1.05
H -1.21 -2.01 0.92
H -1.09 2.46 1.52
H -1.49 2.15 -0.19
H 1.28 2.09 1.08
H 0.78 2.99 -0.36
H 0.16 0.90 -1.87

Transition state (Å), 63.9 kcal/mol above it:
C 0.68 -2.58 0.23
C -0.38 -1.53 0.23
C -0.22 -0.36 -0.38
O -1.37 0.62 -0.26
C -0.77 1.81 0.38
C 0.63 2.00 -0.22
P 0.84 0.60 -1.48
H 0.93 -2.89 1.24
H 0.34 -3.47 -0.30
H 1.58 -2.22 -0.26
H -1.32 -1.73 0.73
H -0.76 1.58 1.44
H -1.46 2.62 0.17
H 1.38 1.95 0.56
H 0.72 2.96 -0.73
H -1.06 0.87 -1.33

Product (Å), at 20.8 kcal/mol:
C 1.11 -2.85 -0.01
C 0.03 -1.91 -0.44
C 0.23 -0.65 -0.77
O -1.97 1.33 0.64
C -1.08 2.38 0.32
C 0.36 1.91 0.16
P 0.58 0.84 -1.35
H 0.91 -3.24 0.99
H 1.16 -3.70 -0.69
H 2.08 -2.35 -0.01
H -0.98 -2.29 -0.47
H -1.15 3.09 1.14
H -1.40 2.89 -0.60
H 0.67 1.37 1.06
H 1.01 2.77 0.03
H -1.82 0.62 0.01

Bond lengths, start to saddle to product (Å; atoms in order): C3–O4 1.38, 1.52, 3.28; P7–H16 1.42, 1.93, 2.76; O4–H16 3.10, 1.14, 0.96